Loss of methane, calculated (gas phase, no zero-point energy; products apart; closed-shell steps only; machine-learned potential)

(reaction energy, barrier; kcal/mol)
CBC(C)(C#CO)CC → C.CCC1(C)BC1=C=O: -3.0 ± 0.6, 44.2 ± 0.7
CSC(C)(O)N(C)CC(C)C → C.CSC(=O)N(C)CC(C)C: -13.3 ± 0.8, 68.4 ± 0.8
CC1(N)CCC=C1F → C.NC1=C(F)C=CC1: 17.1 ± 0.6, 74.6 ± 0.6
CCCN(C)C(C)NC → C.CCCN(C)/C=N/C: 1.9 ± 0.6, 78.7 ± 0.7
CC[C@@](C)(O)O[C@@H]1CN1 → C.CCC(=O)OC1CN1: -0.9 ± 0.6, 83.1 ± 0.7
C=CC(C)(O)CO → C.C=CC(=O)CO: 8.2 ± 0.3, 86.0 ± 0.3
CC1(CP)CBBO1 → C.PCC1=CBBO1: 16.4 ± 0.6, 86.0 ± 0.6
C=N[C@@H]1CCBO[C@]1(C)O → C.C=NC1CCBOC1=O: 6.3 ± 0.7, 89.7 ± 0.7
CC1=C[C@@](C)(O)[C@@H](F)C1 → C.CC1=CC(=O)C(F)C1: 9.1 ± 0.6, 91.3 ± 0.7
COCC(C)OCBr → C.CC(C=O)OCBr: 2.0 ± 0.6, 91.9 ± 0.6
CC(N)O[SiH3] → C.N=CO[SiH3]: 9.8 ± 0.3, 99.4 ± 0.3
CC1(C#N)N=C1N → C.N#CC1=NC1=N: 41.4 ± 0.5, 105.6 ± 0.5